[R]CC(=O)Cl with vinyl alcohol (addition): computed barriers for 5 substituents R (electronic energies, gas phase; relative to separate molecules; lowest routes found; ±0.6 kcal/mol)

R = silyl: C=CO.O=C(Cl)C[SiH3] → OCCO/C(Cl)=C\[SiH3]

| R | barrier relative to R = H (kcal/mol) | reaction energy (kcal/mol) |
|---|---|---|
| formyl | -8 | +2 |
| silyl | -3 | +7 |
| cyclopropyl | -2 | +7 |
| trimethylsilyl | 0 | +8 |
| H | 0 | +10 |
(R = H: 52 kcal/mol)